Calculated reactions, lowest barriers found (gas phase, electronic energies; products apart; closed-shell steps only)

Start: C#C/N=C(\N)[SiH3]
→ C=C=NC(=N)[SiH3]: barrier 34.4 ± 0.4 kcal/mol   reaction energy -2.0 ± 0.4 kcal/mol  ([1,5] hydrogen shift)
→ C#CNC(N)=[SiH2]: barrier 49.9 ± 0.5 kcal/mol   reaction energy 26.6 ± 0.5 kcal/mol  ([1,3] hydrogen shift)
→ [SiH3]C1=N[C-]=C[NH2+]1: barrier 56.2 ± 0.4 kcal/mol   reaction energy 53.0 ± 0.4 kcal/mol  (ring closure (ring of 5))

---

Start: CCO[C@H](O)[C@H](C)CC
→ CCC(C)C=O.CCO: barrier 45.1 ± 0.4 kcal/mol   reaction energy 14.0 ± 0.4 kcal/mol  (loss of ethanol)
→ CCO/C=C(\C)CC.O: barrier 68.1 ± 0.4 kcal/mol   reaction energy 17.5 ± 0.4 kcal/mol  (loss of water)
→ CC.CCC(C)C(=O)O: barrier 91.2 ± 2.0 kcal/mol   reaction energy -14.0 ± 0.4 kcal/mol  (loss of ethane)
→ CCCC.CCOC=O: barrier 91.3 ± 0.4 kcal/mol   reaction energy 1.2 ± 0.4 kcal/mol

---

Start: C[C@H]1[C@H](C)[C@@H](CCl)[C@@H]1F
→ C=C1[C@H](F)[C@@H](C)[C@@H]1C.Cl: barrier 65.1 ± 0.6 kcal/mol   reaction energy 21.4 ± 0.6 kcal/mol  (loss of hydrogen chloride)
→ C[C@@H]1[C@@H](F)[C@H](Cl)C[C@H]1C: barrier 67.8 ± 0.6 kcal/mol   reaction energy -16.1 ± 0.6 kcal/mol